Computed reactions, easiest found (gas phase, no zero-point energy; products apart; closed-shell steps only; machine-learned potential, ±0.6 kcal/mol)

# N=CC(N)(F)OOO
→ F.N=CC(=N)OOO: barrier 42.9 kcal/mol   energy change 9.7 kcal/mol  (loss of hydrogen fluoride)
→ N[C@@H]1N[C@@]1(F)OOO: barrier 46.8 kcal/mol   energy change 21.1 kcal/mol
→ N=CC(=N)F.OOO: barrier 53.4 kcal/mol   energy change 19.2 kcal/mol